Computed reactions, easiest found (gas phase, electronic energies; reactants and products apart; closed-shell steps only; from a machine-learned potential)

C=C(CCl)CC(C)(C)F
  C=C(C)CC(=C)CCl.F   barrier 241 ± 3 kJ/mol, ΔE = 75 ± 3 kJ/mol  (loss of hydrogen fluoride)
  C=C(C=C(C)C)CCl.F   barrier 257 ± 3 kJ/mol, ΔE = 67 ± 3 kJ/mol  (loss of hydrogen fluoride)
  C=C(C)CCl.C=C(C)F   barrier 273 ± 3 kJ/mol, ΔE = 108 ± 3 kJ/mol
  C=C(CCl)C(C)(C)CF   barrier 374 ± 3 kJ/mol, ΔE = 35 ± 3 kJ/mol
  C[C@@]1(F)CC[C@@H](CCl)C1   barrier 438 ± 3 kJ/mol, ΔE = -66 ± 3 kJ/mol
  C#CCC(C)(C)F.CCl   barrier 445 ± 9 kJ/mol, ΔE = 153 ± 3 kJ/mol  (loss of chloromethane)

* * *

C=C1N2N(C)C12C
  C=C=N/C(C)=N/C   barrier 48 ± 9 kJ/mol, ΔE = -223 ± 2 kJ/mol
  C=NC1(C)N=C1C   barrier 79 ± 2 kJ/mol, ΔE = -194 ± 2 kJ/mol
  C=C1C(C)=NN1C   barrier 237 ± 2 kJ/mol, ΔE = -152 ± 2 kJ/mol

* * *

CNC1=CC(C)SCC1
  C/C=C/C(CC=S)NC   barrier 273 ± 3 kJ/mol, ΔE = 105 ± 3 kJ/mol
  C=C/C(=C\C(C)S)NC   barrier 314 ± 3 kJ/mol, ΔE = 77 ± 3 kJ/mol

* * *

CNC1=C(C)CC(C)(F)O1
  CNc1oc(C)cc1C.F   barrier 208 ± 3 kJ/mol, ΔE = 33 ± 3 kJ/mol  (loss of hydrogen fluoride)
  C=C1CC(C)=C(NC)O1.F   barrier 229 ± 3 kJ/mol, ΔE = 93 ± 3 kJ/mol  (loss of hydrogen fluoride)
  CNC(=O)[C@@]1(C)C[C@]1(C)F   barrier 247 ± 9 kJ/mol, ΔE = 0 ± 3 kJ/mol  ([1,3] shift of a group)
  C=C(F)CC(C)C(=O)NC   barrier 276 ± 3 kJ/mol, ΔE = -18 ± 3 kJ/mol
  CN=C=C(C)CC(C)(O)F   barrier 288 ± 3 kJ/mol, ΔE = 75 ± 3 kJ/mol
  CNC(=O)C(C)/C=C(/C)F   barrier 324 ± 3 kJ/mol, ΔE = -28 ± 3 kJ/mol
  C=C(F)OC(NC)=C(C)C   barrier 487 ± 3 kJ/mol, ΔE = 121 ± 3 kJ/mol

* * *

C=C/C=C\C=C=O
  O=C1C=CC=CC1   barrier 61 ± 1 kJ/mol, ΔE = -108 ± 1 kJ/mol  (ring closure (ring of 6))

* * *

NC1CN1C(=O)CO
  N=CC/N=C(\O)CO   barrier 23 ± 2 kJ/mol, ΔE = -38 ± 2 kJ/mol
  NC1CN=C(CO)O1   barrier 69 ± 2 kJ/mol, ΔE = -83 ± 2 kJ/mol  ([1,3] shift of a group)
  N/C=C/N=C(\O)CO   barrier 107 ± 2 kJ/mol, ΔE = -27 ± 2 kJ/mol
  NC1CNC(=O)CO1   barrier 181 ± 2 kJ/mol, ΔE = -124 ± 2 kJ/mol
  C=C(N)/N=C(\O)CO   barrier 245 ± 2 kJ/mol, ΔE = -56 ± 2 kJ/mol
  OC[C@@]1(O)N[C@@H]2CN21   barrier 266 ± 2 kJ/mol, ΔE = 95 ± 2 kJ/mol

* * *

COC1(C)OCSC=C1C
  C=O.CO/C(C)=C(\C)C=S   barrier 150 ± 3 kJ/mol, ΔE = 130 ± 3 kJ/mol  (retro-[4+2] cycloaddition)
  C=O.CC1=C(C)OCSC1   barrier 224 ± 3 kJ/mol, ΔE = 70 ± 3 kJ/mol  (loss of formaldehyde)
  C=C1OCSC=C1C.CO   barrier 289 ± 3 kJ/mol, ΔE = 82 ± 3 kJ/mol  (loss of methanol)
  COCS/C=C(/C)C(C)=O   barrier 342 ± 3 kJ/mol, ΔE = 18 ± 3 kJ/mol
  CC1=CS[C@@H](C)O[C@@]1(C)O   barrier 418 ± 9 kJ/mol, ΔE = -56 ± 3 kJ/mol

* * *

C=NC(C)S.CCOOC#N
  CCOO/C=N/C/N=C(/C)S   barrier 140 ± 3 kJ/mol, ΔE = -126 ± 3 kJ/mol  (addition)
  C=NC(C)SC(=N)OOCC   barrier 177 ± 3 kJ/mol, ΔE = -115 ± 3 kJ/mol  (addition)

* * *

C=C(CC)OCN(C)OC=O
  C=C(CC)O/C=N/C.O=CO   barrier 179 ± 3 kJ/mol, ΔE = -115 ± 3 kJ/mol  (loss of formic acid)
  C=NCOC(=C)CC.O=CO   barrier 228 ± 3 kJ/mol, ΔE = -87 ± 3 kJ/mol  (loss of formic acid)

* * *

CC1CP(C)N(C)N1
  C=PCC(C)NNC   barrier 242 ± 2 kJ/mol, ΔE = 127 ± 2 kJ/mol
  C=NP(C)CC(C)N   barrier 297 ± 2 kJ/mol, ΔE = -26 ± 2 kJ/mol
  C.CN1N=CCP1C   barrier 361 ± 9 kJ/mol, ΔE = 26 ± 2 kJ/mol  (loss of methane)

* * *

CC(C)SC(O)CS
  CC(C)S.O=CCS   barrier 204 ± 2 kJ/mol, ΔE = 60 ± 2 kJ/mol
  CC(C)S/C=C/S.O   barrier 281 ± 2 kJ/mol, ΔE = 53 ± 2 kJ/mol  (loss of water)
  CC(C)O.S=CCS   barrier 307 ± 2 kJ/mol, ΔE = 92 ± 2 kJ/mol
  C=C(O)SC(C)C.S   barrier 328 ± 9 kJ/mol, ΔE = 72 ± 2 kJ/mol  (loss of hydrogen sulfide)
  CC(C)SC=O.CS   barrier 371 ± 2 kJ/mol, ΔE = 29 ± 2 kJ/mol  (loss of methanethiol)

* * *

CNC/N=C/Br.S/C=C1\CO1
  CNCN[C@@H](Br)[C@]1(C=S)CO1   barrier 70 ± 3 kJ/mol, ΔE = -147 ± 3 kJ/mol  (addition)